Lowest calculated barriers found (electronic energies, gas phase; products apart; from a machine-learned potential)

Start: C=CC(C)(N)Cl
* C=CC(C)=N.Cl, barrier 21.1 ± 0.5 kcal/mol; energy change +13.9 ± 0.4 kcal/mol  (loss of hydrogen chloride)
* C=C=C(C)N.Cl, barrier 35.9 ± 0.5 kcal/mol; energy change +32.5 ± 0.4 kcal/mol  (loss of hydrogen chloride)
* C[C@H]1N[C@@]1(C)Cl, barrier 76.4 ± 0.4 kcal/mol; energy change +12.8 ± 0.4 kcal/mol
* C=CC(=C)N.Cl, barrier 77.2 ± 0.4 kcal/mol; energy change +16.9 ± 0.4 kcal/mol  (loss of hydrogen chloride)

* * *

Start: OC(F)OC#CS
* O=C=CS.O=CF, barrier 21.4 ± 0.5 kcal/mol; energy change -24.1 ± 0.5 kcal/mol
* F.O=COC#CS, barrier 44.2 ± 0.5 kcal/mol; energy change +5.4 ± 0.5 kcal/mol  (loss of hydrogen fluoride)
* O=CF.OC#CS, barrier 45.0 ± 0.5 kcal/mol; energy change +7.0 ± 0.5 kcal/mol
* OC(F)[O+]=C=C[S-], barrier 45.3 ± 0.5 kcal/mol; energy change +19.5 ± 0.5 kcal/mol  ([1,2] hydrogen shift)

* * *

Start: CCC(=O)SCCC(N)=S
* CCC(=O)SCCC(=N)S, barrier 43.0 ± 0.7 kcal/mol; energy change +12.4 ± 0.7 kcal/mol  ([1,3] hydrogen shift)
* CCC1(O)SCC=C(N)S1, barrier 45.0 ± 0.7 kcal/mol; energy change +20.5 ± 0.7 kcal/mol
* C=CC(N)=S.CCC(O)=S, barrier 47.6 ± 0.7 kcal/mol; energy change +29.8 ± 0.7 kcal/mol
* CC=C=O.NC(=S)CCS, barrier 71.6 ± 0.7 kcal/mol; energy change +39.0 ± 0.7 kcal/mol
* C=CC(N)=S.CCC(=O)S, barrier 72.5 ± 0.7 kcal/mol; energy change +27.3 ± 0.7 kcal/mol
* CCC1OSC(=N)CCS1, barrier 81.8 ± 0.7 kcal/mol; energy change +33.2 ± 0.7 kcal/mol
* CCSC(=O)CC.N=C=S, barrier 91.8 ± 0.7 kcal/mol; energy change +18.4 ± 0.7 kcal/mol

* * *

Start: C[C@]1(O)C=CO[C@@]1(O)C=O
* CC(=O)/C=C\O/C(O)=C\O, barrier 40.7 ± 0.4 kcal/mol; energy change +16.4 ± 0.4 kcal/mol
* CC(O)(CC=O)C(=O)C=O, barrier 43.7 ± 0.4 kcal/mol; energy change -1.4 ± 0.5 kcal/mol
* CC(O)(/C=C\O)C(=O)C=O, barrier 50.9 ± 0.4 kcal/mol; energy change +3.4 ± 0.4 kcal/mol
* C[C@]12C=CO[C@@]1(O)[C@@H](O)O2, barrier 51.3 ± 0.4 kcal/mol; energy change +7.9 ± 0.4 kcal/mol
* C[C@@]1(O)C(O)=CO[C@H]1C=O, barrier 55.3 ± 2.0 kcal/mol; energy change +10.0 ± 0.4 kcal/mol  ([3,3] sigmatropic shift)
* C.O=CC1(O)OC=CC1=O, barrier 87.4 ± 0.5 kcal/mol; energy change +8.0 ± 0.4 kcal/mol  (loss of methane)

* * *

Start: C/C(OCN)=C(/C)C(=N)O
* C=C(OCN)/C(C)=C(\N)O, barrier 31.1 ± 0.7 kcal/mol; energy change +6.0 ± 0.7 kcal/mol  ([1,5] hydrogen shift)
* CC1=C(O)NC1(C)OCN, barrier 41.5 ± 0.7 kcal/mol; energy change +21.1 ± 0.7 kcal/mol  (ring closure (ring of 4))
* C/C(O)=C(/C)C(=N)O.C=N, barrier 48.6 ± 0.7 kcal/mol; energy change +13.8 ± 0.7 kcal/mol
* CC(=O)C(C)(CN)C(=N)O, barrier 50.1 ± 0.7 kcal/mol; energy change -16.6 ± 0.7 kcal/mol  ([1,3] shift of a group)
* C/C=C(/C)OCN.N=C=O, barrier 58.3 ± 0.7 kcal/mol; energy change +4.4 ± 0.7 kcal/mol  (loss of isocyanic acid)

* * *

Start: CCC(C)(O)CCOC=O
* CCC(C)(CCO)OC=O, barrier 53.9 ± 0.4 kcal/mol; energy change +2.6 ± 0.4 kcal/mol
* C=CC(C)(O)CC.O=CO, barrier 54.4 ± 0.4 kcal/mol; energy change +15.5 ± 0.4 kcal/mol  (loss of formic acid)
* CC/C(C)=C\COC=O.O, barrier 66.6 ± 0.4 kcal/mol; energy change +14.9 ± 0.4 kcal/mol  (loss of water)
* C=C(CC)CCOC=O.O, barrier 70.0 ± 0.4 kcal/mol; energy change +15.1 ± 0.4 kcal/mol  (loss of water)
* CC.CC(=O)CCOC=O, barrier 86.7 ± 0.4 kcal/mol; energy change +9.3 ± 0.4 kcal/mol  (loss of ethane)
* CCC(C)=O.CCOC=O, barrier 87.6 ± 0.4 kcal/mol; energy change +8.3 ± 0.4 kcal/mol
* CCC(O)(CC=O)CCO, barrier 90.1 ± 0.4 kcal/mol; energy change +11.8 ± 0.4 kcal/mol
* C=O.CCC(C)(O)CC=O, barrier 98.4 ± 0.4 kcal/mol; energy change +29.8 ± 0.4 kcal/mol  (loss of formaldehyde)
* C=C(O)CC.CCOC=O, barrier 110.4 ± 0.4 kcal/mol; energy change +19.9 ± 0.4 kcal/mol